Computed reactant, transition state and product (gas phase, electronic energies; machine-learned potential, ±0.6 kcal/mol)

CCN(C)C#CC#CS → CC[N+](C)=C=C=C=C[S-] ([1,2] hydrogen shift)

Reactant (Å):
C 1.298 -1.962 0.319
C 0.473 -1.708 -0.923
N -0.646 -0.797 -0.663
C -1.594 -0.679 -1.764
C -0.355 0.344 -0.030
C -0.117 1.371 0.577
C 0.147 2.514 1.267
C 0.373 3.528 1.902
S 0.771 4.985 2.636
H 2.093 -2.670 0.095
H 1.750 -1.041 0.680
H 0.677 -2.372 1.113
H 1.102 -1.309 -1.728
H 0.031 -2.638 -1.283
H -1.130 -0.242 -2.653
H -2.424 -0.051 -1.453
H -1.970 -1.670 -2.011
H 0.177 4.749 3.815

Transition state (Å), 39.4 kcal/mol above it:
C 1.273 -1.912 0.436
C 0.435 -1.706 -0.807
N -0.630 -0.721 -0.597
C -1.662 -0.687 -1.626
C -0.310 0.432 -0.028
C -0.037 1.487 0.529
C 0.279 2.653 1.114
C 0.529 3.708 1.728
S 0.957 5.208 2.419
H 2.036 -2.664 0.242
H 1.769 -0.990 0.731
H 0.653 -2.249 1.265
H 1.064 -1.396 -1.649
H -0.059 -2.635 -1.090
H -1.254 -0.371 -2.591
H -2.441 0.007 -1.326
H -2.088 -1.683 -1.730
H 0.146 3.870 2.879

Product (Å), at 9.1 kcal/mol:
C 1.325 -1.064 0.279
C 0.450 -1.206 -0.942
N -0.759 -0.349 -0.965
C -1.666 -0.702 -2.055
C -1.061 0.648 -0.197
C -0.376 1.179 0.845
C 0.051 1.871 1.779
C 0.611 2.583 2.820
S 1.644 3.849 2.626
H 2.134 -1.790 0.202
H 1.763 -0.073 0.355
H 0.770 -1.266 1.191
H 1.010 -0.980 -1.852
H 0.092 -2.233 -1.035
H -1.133 -0.644 -3.004
H -2.495 -0.006 -2.048
H -2.025 -1.722 -1.917
H 0.323 2.256 3.817

Bond lengths, start to saddle to product (Å; atoms in order): S9–H18 1.34, 1.63, 2.39; C8–H18 2.28, 1.22, 1.09